Computed barriers and reaction energies (electronic energies, gas phase; products apart; from a machine-learned potential, ±0.6 kcal/mol)

C=NC[C:1](C(C)C)([OH:2])[Br:3] → C=NC[C:1](C(C)C)=[O:2].[BrH:3] (loss of hydrogen bromide): broken C1-Br3, O2-H4; formed Br3-H4; activation energy 29.3 kcal/mol, reaction energy 14.0 kcal/mol

C=[N:1][CH2:2][C:3](O)(C(C)C)[Br:4] → C=[N:1][C:3](O)(C(C)C)[CH2:2][Br:4] (rearrangement): broken N1-C2, C3-Br4; formed N1-C3, C2-Br4; activation energy 60.6 kcal/mol, reaction energy -0.1 kcal/mol